Calculated reaction path (electronic energies, gas phase; ±6 kJ/mol)

C=N[C@]1(S)C[C@H]1CC → CC/C=C/C(S)=N\C

Start (Å)
C -0.046 0.698 2.817
N 0.951 0.134 2.270
C 0.761 -0.417 0.945
S 0.749 -2.202 0.967
C 1.422 0.307 -0.187
C -0.086 0.277 -0.090
C -0.907 -0.450 -1.126
C -1.194 0.443 -2.326
H 0.073 1.104 3.815
H -1.021 0.793 2.336
H 2.003 -2.337 1.416
H 1.932 1.226 0.066
H 1.885 -0.295 -0.956
H -0.532 1.203 0.256
H -1.846 -0.786 -0.680
H -0.374 -1.345 -1.447
H -1.779 -0.084 -3.079
H -0.266 0.776 -2.789
H -1.753 1.330 -2.026

Saddle point (Å), 199 kJ/mol above the start
C 1.417 1.365 2.239
N 1.252 0.027 2.562
C 0.759 -0.717 1.651
S 0.318 -2.391 1.906
C 0.561 -0.152 0.253
C -0.751 -0.292 -0.288
C -1.023 -0.582 -1.726
C -1.171 0.692 -2.564
H 2.375 1.807 2.480
H 0.545 2.001 2.339
H 0.825 -2.431 3.146
H 0.899 0.943 0.532
H 1.331 -0.540 -0.419
H -1.593 -0.038 0.346
H -1.938 -1.171 -1.813
H -0.212 -1.189 -2.136
H -1.401 0.449 -3.602
H -0.250 1.275 -2.546
H -1.973 1.320 -2.176

Product (Å), -58 kJ/mol from the start
C 0.767 1.191 1.996
N 0.838 -0.199 2.406
C 0.687 -1.136 1.560
S 0.867 -2.817 2.106
C 0.378 -1.068 0.115
C -0.584 -0.304 -0.409
C -0.928 -0.255 -1.863
C -0.776 1.155 -2.431
H 1.512 1.745 2.561
H -0.210 1.598 2.261
H 1.196 -2.472 3.356
H 0.930 1.349 0.928
H 0.941 -1.740 -0.525
H -1.170 0.330 0.248
H -1.962 -0.583 -1.993
H -0.298 -0.955 -2.412
H -1.067 1.185 -3.480
H 0.257 1.491 -2.354
H -1.401 1.863 -1.889

Changing bonds at start, saddle and product (Å; atoms numbered as listed): C3–C6 1.51, 2.49, 2.49; C5–H12 1.08, 1.18, 2.61; C1–H12 3.43, 1.83, 1.09